Lowest calculated barriers found (electronic energies, gas phase; products apart; closed-shell steps only; from a machine-learned potential)

{
 "reactant": "C#CC1(C)CCCOC1",
 "reactions_kcal_mol": [
  {
   "product": "C#CC(C)(CO)CC=C",
   "barrier": 82,
   "reaction_energy": 13,
   "error": 1
  },
  {
   "product": "CC12C=C1COCCC2",
   "barrier": 91,
   "reaction_energy": 23,
   "error": 2
  },
  {
   "product": "C#CC(C)(C=O)CCC",
   "barrier": 92,
   "reaction_energy": 2,
   "error": 2
  },
  {
   "product": "C=C1[C@H]2CCOC[C@@]12C",
   "barrier": 105,
   "reaction_energy": 6,
   "error": 1
  }
 ]
}

---

{
 "reactant": "CS[C@]1(C)CCC[Si@H]1C",
 "reactions_kcal_mol": [
  {
   "product": "C=C1CCC[SiH]1C.CS",
   "barrier": 67,
   "reaction_energy": 25,
   "error": 1,
   "type": "loss of methanethiol"
  }
 ]
}

---

{
 "reactant": "COC(C)(C)[C@H](Cl)[C@H](C)CN",
 "reactions_kcal_mol": [
  {
   "product": "C=C(C)[C@H](Cl)[C@H](C)CN.CO",
   "barrier": 68,
   "reaction_energy": 16,
   "error": 1,
   "type": "loss of methanol"
  },
  {
   "product": "C=N.CCC(Cl)C(C)(C)OC",
   "barrier": 109,
   "reaction_energy": 19,
   "error": 1
  }
 ]
}

---

{
 "reactant": "C[C@]12ON1[C@](P)(C=O)S2",
 "reactions_kcal_mol": [
  {
   "product": "CC(=O)/N=C(/C=O)SP",
   "barrier": 28,
   "reaction_energy": -66,
   "error": 2
  },
  {
   "product": "CC(=O)N(P)C(=S)C=O",
   "barrier": 29,
   "reaction_energy": -70,
   "error": 2
  },
  {
   "product": "CC(=O)N1SC1(P)C=O",
   "barrier": 30,
   "reaction_energy": -41,
   "error": 2
  },
  {
   "product": "CC1=NOC(P)(C=O)S1",
   "barrier": 45,
   "reaction_energy": -29,
   "error": 1
  }
 ]
}